Calculated reactions, lowest barriers found (gas phase, no zero-point energy; relative to separate molecules; products apart, ions in contact; closed-shell steps only)

Reactant: O[C@@H](C[C@H]1CO1)[C@@H](O)C1CC1
Product: O=CCC[C@H](O)[C@@H](O)C1CC1
Barrier: 266 ± 9 kJ/mol
Reaction energy: -90 ± 2 kJ/mol

Reactant: O[C@@H](C[C@H]1CO1)[C@@H](O)C1CC1
Product: CC(=O)C[C@H](O)[C@@H](O)C1CC1
Barrier: 268 ± 9 kJ/mol
Reaction energy: -124 ± 2 kJ/mol

Reactant: O[C@@H](C[C@H]1CO1)[C@@H](O)C1CC1
Product: O=CC1CC1.OCCC1CO1
Barrier: 420 ± 2 kJ/mol
Reaction energy: 68 ± 2 kJ/mol

Reactant: C[C@@H](O)C[C@@H](ON)N(C)C
Product: CC(O)/C=C/ON.CNC
Barrier: 292 ± 3 kJ/mol
Reaction energy: 108 ± 3 kJ/mol

Reactant: C[C@@H](O)C[C@@H](ON)N(C)C
Product: C/C=C/C(ON)N(C)C.O
Barrier: 314 ± 3 kJ/mol
Reaction energy: 67 ± 3 kJ/mol

Reactant: C[C@@H](O)C[C@@H](ON)N(C)C
Product: CC(ON)N(C)C.CC=O
Barrier: 384 ± 3 kJ/mol
Reaction energy: 64 ± 3 kJ/mol

Reactant: C[C@@H](O)C[C@@H](ON)N(C)C
Product: C.CN(C)C(CC=O)ON
Barrier: 389 ± 3 kJ/mol
Reaction energy: 56 ± 3 kJ/mol

Reactant: OCC(O)CC(F)F
Product: F.OCC(O)/C=C/F
Barrier: 290 ± 2 kJ/mol
Reaction energy: 97 ± 2 kJ/mol

Reactant: OCC(O)CC(F)F
Product: O.OC/C=C/C(F)F
Barrier: 297 ± 2 kJ/mol
Reaction energy: 73 ± 2 kJ/mol

Reactant: OCC(O)CC(F)F
Product: C=C(O)CC(F)F.O
Barrier: 318 ± 2 kJ/mol
Reaction energy: 35 ± 2 kJ/mol

Reactant: OCC(O)CC(F)F
Product: O.O/C=C/CC(F)F
Barrier: 329 ± 2 kJ/mol
Reaction energy: 46 ± 2 kJ/mol

Reactant: OCC(O)CC(F)F
Product: O.O/C=C\CC(F)F
Barrier: 331 ± 2 kJ/mol
Reaction energy: 43 ± 2 kJ/mol

Reactant: OCC(O)CC(F)F
Product: O.O=CCCC(F)F
Barrier: 338 ± 2 kJ/mol
Reaction energy: 11 ± 2 kJ/mol

Reactant: OCC(O)CC(F)F
Product: O=CC(O)CC(F)F.[H][H]
Barrier: 355 ± 2 kJ/mol
Reaction energy: 112 ± 2 kJ/mol

Reactant: OCC(O)CC(F)F
Product: CC(F)F.O=CCO
Barrier: 384 ± 2 kJ/mol
Reaction energy: 56 ± 2 kJ/mol

Reactant: OCC(O)CC(F)F
Product: CC(O)(O)CC(F)F
Barrier: 418 ± 2 kJ/mol
Reaction energy: -46 ± 2 kJ/mol

Reactant: OCC(O)CC(F)F
Product: CO.O=CCC(F)F
Barrier: 434 ± 2 kJ/mol
Reaction energy: 84 ± 2 kJ/mol

Reactant: OCC(O)CC(F)F
Product: C=O.OCCC(F)F
Barrier: 456 ± 2 kJ/mol
Reaction energy: 94 ± 2 kJ/mol

Reactant: C=C1SN[C@@H](C)[C@H]1OC
Product: C=O.CC1=CC(C)NS1
Barrier: 230 ± 3 kJ/mol
Reaction energy: 41 ± 3 kJ/mol

Reactant: C=C1SN[C@@H](C)[C@H]1OC
Product: C/C=N/S/C(C)=C/OC
Barrier: 318 ± 3 kJ/mol
Reaction energy: 36 ± 3 kJ/mol

Reactant: C=C1SN[C@@H](C)[C@H]1OC
Product: CO[C@@H]1[C@H](C)N2S[C@@]12C
Barrier: 383 ± 3 kJ/mol
Reaction energy: 94 ± 3 kJ/mol

Reactant: C=C1SN[C@@H](C)[C@H]1OC
Product: CO[C@@H]1[C@H](C)N2S[C@]12C
Barrier: 386 ± 3 kJ/mol
Reaction energy: 95 ± 3 kJ/mol

Reactant: C=C1SN[C@@H](C)[C@H]1OC
Product: C=C(COC)S/N=C/C
Barrier: 418 ± 3 kJ/mol
Reaction energy: 60 ± 3 kJ/mol

Reactant: C=C1SN[C@@H](C)[C@H]1OC
Product: CO[C@@H]1[C@@H]2C[C@@]1(C)SN2
Barrier: 451 ± 3 kJ/mol
Reaction energy: 67 ± 3 kJ/mol

Reactant: ClCCSOBr.O=C[C@]12C[C@H]1C2
Product: O=[S+]CCCl.[O-]/C=C1/CC1CBr
Barrier: 140 ± 9 kJ/mol
Reaction energy: -36 ± 9 kJ/mol

Reactant: CSC/C(=C/N)C(N)=O
Product: CSC/C(C=N)=C(\N)O
Barrier: 52 ± 3 kJ/mol
Reaction energy: 50 ± 3 kJ/mol

Reactant: CSC/C(=C/N)C(N)=O
Product: CSC/C(=C/N)C(=N)O
Barrier: 194 ± 3 kJ/mol
Reaction energy: 71 ± 3 kJ/mol

Reactant: CSC/C(=C/N)C(N)=O
Product: C=C(CN)C(N)=O.C=S
Barrier: 228 ± 3 kJ/mol
Reaction energy: 159 ± 3 kJ/mol

Reactant: CSC/C(=C/N)C(N)=O
Product: N/C(O)=C1\CSCC1N
Barrier: 314 ± 3 kJ/mol
Reaction energy: 49 ± 3 kJ/mol

Reactant: [OH+]=CF
Product: C#[O+].F
Barrier: 231 ± 1 kJ/mol
Reaction energy: 21 ± 1 kJ/mol

Reactant: [OH+]=CF
Product: [H][H].[O+]#CF
Barrier: 394 ± 1 kJ/mol
Reaction energy: 249 ± 1 kJ/mol

Reactant: CC/C=C/CCCF
Product: C=CC/C=C/CC.F
Barrier: 266 ± 2 kJ/mol
Reaction energy: 57 ± 2 kJ/mol

Reactant: CC/C=C/CCCF
Product: C=CCCC.C=CF
Barrier: 267 ± 2 kJ/mol
Reaction energy: 110 ± 2 kJ/mol

Reactant: CC/C=C/CCCF
Product: CC[C@@H]1CCC[C@@H]1F
Barrier: 437 ± 2 kJ/mol
Reaction energy: -75 ± 2 kJ/mol

Reactant: NC[C@@H]1C(Br)=C[C@H]1N
Product: N/C=C/C(Br)=C/CN
Barrier: 95 ± 2 kJ/mol
Reaction energy: -54 ± 2 kJ/mol

Reactant: NC[C@@H]1C(Br)=C[C@H]1N
Product: C#C[C@H]1C[NH2+][C@@H]1N.[Br-]
Barrier: 215 ± 2 kJ/mol
Reaction energy: 45 ± 2 kJ/mol

Reactant: NC[C@@H]1C(Br)=C[C@H]1N
Product: C=N.NC1C=C(Br)C1
Barrier: 238 ± 2 kJ/mol
Reaction energy: 100 ± 2 kJ/mol

Reactant: NC[C@@H]1C(Br)=C[C@H]1N
Product: C=C1C(Br)=CC1N.N
Barrier: 272 ± 2 kJ/mol
Reaction energy: 59 ± 2 kJ/mol

Reactant: NC[C@@H]1C(Br)=C[C@H]1N
Product: N[C@@H]1C[C@@]2(Br)NC[C@@H]12
Barrier: 302 ± 2 kJ/mol
Reaction energy: 18 ± 2 kJ/mol

Reactant: NC[C@@H]1C(Br)=C[C@H]1N
Product: N=C/C=C(/Br)CCN
Barrier: 362 ± 2 kJ/mol
Reaction energy: -47 ± 2 kJ/mol

Reactant: O[C@@H](Cl)N[C@H]1CCO1
Product: Cl.O=CNC1CCO1
Barrier: 46 ± 2 kJ/mol
Reaction energy: -13 ± 2 kJ/mol

Reactant: O[C@@H](Cl)N[C@H]1CCO1
Product: N=CCCO.O=CCl
Barrier: 131 ± 2 kJ/mol
Reaction energy: -3 ± 2 kJ/mol

Reactant: O[C@@H](Cl)N[C@H]1CCO1
Product: NC1CCO1.O=CCl
Barrier: 173 ± 2 kJ/mol
Reaction energy: 37 ± 2 kJ/mol

Reactant: O[C@@H](Cl)N[C@H]1CCO1
Product: C=CNC(O)Cl.C=O
Barrier: 205 ± 2 kJ/mol
Reaction energy: 57 ± 2 kJ/mol

Reactant: O[C@@H](Cl)N[C@H]1CCO1
Product: OCC/C=N/C(O)Cl
Barrier: 213 ± 2 kJ/mol
Reaction energy: -37 ± 2 kJ/mol

Reactant: O[C@@H](Cl)N[C@H]1CCO1
Product: C=C.O=CNC(O)Cl
Barrier: 238 ± 2 kJ/mol
Reaction energy: -19 ± 2 kJ/mol

Reactant: C[C@@H](O)[C@@H](O)c1ccco1
Product: CC=O.O/C=C1\CC=CO1
Barrier: 217 ± 2 kJ/mol
Reaction energy: 148 ± 2 kJ/mol

Reactant: C[C@@H](O)[C@@H](O)c1ccco1
Product: CC=O.O/C=C1/CC=CO1
Barrier: 222 ± 2 kJ/mol
Reaction energy: 136 ± 2 kJ/mol

Reactant: C[C@@H](O)[C@@H](O)c1ccco1
Product: C/C=C(\O)c1ccco1.O
Barrier: 303 ± 2 kJ/mol
Reaction energy: 38 ± 2 kJ/mol

Reactant: C[C@@H](O)[C@@H](O)c1ccco1
Product: C[C@H]1O[C@H]2CC=C(O2)[C@@H]1O
Barrier: 393 ± 2 kJ/mol
Reaction energy: 152 ± 2 kJ/mol

Reactant: C=C(C)/C=C/O.COC12CN1C2
Product: CO[C@@]12CN1[C@H]2[C@@H](O)C=C(C)C
Barrier: 218 ± 4 kJ/mol
Reaction energy: -87 ± 4 kJ/mol

Reactant: C=C(C)/C=C/O.COC12CN1C2
Product: CO[C@@]12CN1[C@H]2[C@H](O)C=C(C)C
Barrier: 232 ± 4 kJ/mol
Reaction energy: -81 ± 4 kJ/mol

Reactant: C=C(C)/C=C/O.COC12CN1C2
Product: CO[C@@]12CN1[C@@H]2C(C)(C)/C=C/O
Barrier: 391 ± 4 kJ/mol
Reaction energy: -59 ± 4 kJ/mol